Retro-[4+2] cycloaddition, calculated (gas phase, no zero-point energy; products apart; closed-shell steps only)

barrier, reaction energy in kJ/mol
- C/C=C1/CCN=CO1 → C=C=CC.C=NC=O: 287 ± 2, 202 ± 2
- B1C2=C1CONC2 → C=C1BC1=C.N=O: 249 ± 2, 259 ± 2
- C[C@@H]1C=NS[C@H](F)C1 → C/C=C/N=S.C=CF: 272 ± 2, 230 ± 9
- C#CC1=C(S)OCN(C)C1C → C#C/C(=C/C)C(=O)S.C=NC: 121 ± 3, 81 ± 3
- CC1=CCCCC1S → C=C.C=C/C(C)=C\S: 307 ± 2, 188 ± 2
- CC1=C=CSCC1C → C=CC.CC#CC=S: 179 ± 2, 97 ± 2